Calculated relative energies of isomers, kJ/mol (gas phase, electronic energies; best shapes found; from a machine-learned potential)

isomer,energy
CC[C@@]1(F)C(=O)C[C@@H]1C,0
C=CC/C(O)=C(/F)CC,45 ± 3
C/C=C(/F)[C@@]1(O)C[C@H]1C,82 ± 3
CC[C@@]1(F)C[C@H]2C[C@]21O,86 ± 3

isomer,energy
C[C@@H]1CCO[C@]1(C)C(=O)F,0
C=C[C@@H](C)[C@](C)(O)C(=O)F,41 ± 3
C/C(=C(/O)F)C(C)CC=O,76 ± 3
C[C@]12OCC[C@H]1C[C@@]2(O)F,79 ± 3
C/C=C/CO/C(C)=C(\O)F,178 ± 3
C=CCCO/C(C)=C(/O)F,198 ± 3

isomer,energy
O=C([O-])CCCC(=O)O,0
O=C(O)CC/C=C(\[O-])O,37 ± 2
C=C([O-])OCCC(=O)O,156 ± 2

isomer,energy
C=NCNC(C)=O,0
CC1=NCNCO1,5 ± 2
C=NCOC(C)=N,65 ± 2
C=C1NCNCO1,71 ± 2
C=NCOC(=C)N,116 ± 2
C=C=NCNCO,147 ± 2

isomer,energy
COC1=NCCCN1,0
C/C=N/C(=N\C)OC,78 ± 2
C=N/C(=N\CC)OC,97 ± 2
C=N/C(=[NH+]\[CH-]C)OC,258 ± 2

isomer,energy
O=C(O)/C(=C/[O-])Cc1ccc(F)cc1,0
O=CC(Cc1ccc(F)cc1)C(=O)[O-],0
O=C(/C=C/[O-])OCc1ccc(F)cc1,72 ± 4
O=CO/C([O-])=C\Cc1ccc(F)cc1,75 ± 4